Lowest calculated barriers found (gas phase, electronic energies; products apart; from a machine-learned potential)

Reactions of C/C(=N/S)N1NC1F

| product | barrier (kJ/mol) | reaction energy (kJ/mol) | kind |
|---|---|---|---|
| C/C(N=S)=N\C(N)F | 154 ± 9 | -56 ± 9 |  |

Reactions of C=C1C(C)C[BH2-]/[N+]1=C(\[SiH3])Br

| product | barrier (kJ/mol) | reaction energy (kJ/mol) | kind |
|---|---|---|---|
| C=C1[C@H](C)CBN1[C@H]([SiH3])Br | 102 ± 3 | -152 ± 3 | [1,3] hydrogen shift |
| CC1=[N+]([C-]([SiH3])Br)BCC1C | 259 ± 3 | +21 ± 3 | [1,4] hydrogen shift |
| BCC(C)C(=C)NC(=[SiH2])Br | 316 ± 3 | +179 ± 3 |  |

Reactions of CC1C(S)=C1Cl

| product | barrier (kJ/mol) | reaction energy (kJ/mol) | kind |
|---|---|---|---|
| C/C=C(\Cl)[C]S | 111 ± 2 | +20 ± 2 | ring opening |
| C/C=C(/Cl)C=S | 191 ± 2 | -139 ± 2 |  |
| CCC(Cl)=C=S | 212 ± 2 | -114 ± 2 |  |
| CC1=C(Cl)C1=S.[H][H] | 248 ± 2 | +79 ± 2 | loss of hydrogen |
| C.S=C1C=C1Cl | 306 ± 2 | +47 ± 2 | loss of methane |